Calculated relative energies of isomers, kcal/mol (gas phase, electronic energies; best shapes found; machine-learned potential, ±0.6 kcal/mol)

isomer,energy
N#Cc1[nH]sc(=S)c1O,0.0
N=CC1=NSC(=S)C1=O,16.1
N=C=C1NSC(=S)C1=O,32.4
N=C=C1C(=O)C2(S)SN12,65.1